Computed reactions, easiest found (gas phase, electronic energies; relative to separate molecules; machine-learned potential)

Start: O=[O+][O-].[N-]=[N+]=Cc1ccc([N+](=O)[O-])cc1
- [N-]=[N+]=C[C@]12C=CC([N+](=O)[O-])=C[C@H]1OOO2: Ea = 54 ± 9 kJ/mol   ΔE = -63 ± 5 kJ/mol
- [N-]=[N+]=CC1=CC=C([N+](=O)[O-])[C@H]2OOO[C@@H]12: Ea = 54 ± 5 kJ/mol   ΔE = -94 ± 5 kJ/mol
- [N-]=[N+]=CC1=C[C@H]2OOO[C@@]2([N+](=O)[O-])C=C1: Ea = 65 ± 4 kJ/mol   ΔE = -88 ± 5 kJ/mol